Calculated relative energies of isomers, kcal/mol (gas phase, no zero-point energy; best shapes found)

CN/C=C\C(C)=S < C/C(S)=C/C1CN1 < [CH2-]/[NH+]=C/C=C(/C)S
0.0, 25.0 ± 0.5, 39.4 ± 0.5

---

C=C[SiH2]/C(C=O)=N/C < C/N=C(\C=O)C1C[SiH2]1 < C=NCC1[SiH2]/C1=C/O < CN1C[C@H]2[SiH2][C@]21C=O < C[NH+]1CC2[SiH-]C21C=O < CN1CC(=[SiH2])/C1=C\O
0.0, 6.7 ± 0.6, 15.0 ± 0.6, 21.4 ± 0.6, 32.4 ± 0.6, 36.6 ± 0.6

---

C=C/[NH+]=C(/C)O < C/C=N/C(C)=[OH+] < C=C(O)/[NH+]=C\C < CC1(O)CC=[NH+]1
0.0, 7.2 ± 0.4, 12.7 ± 0.4, 16.2 ± 0.4

---

CPNCC(C)(O)OC=O < CC(=O)CNP(C)C(O)O < C/P(=C/[O-])=[NH+]\CC(C)(O)O < CP1NC[C@](C)(O)O[C@@H]1O < C/P(=C\[O-])=[NH+]/CC(C)(O)O < C/C(O)=C/NP(C)C(O)O
0.0, 1.2 ± 0.7, 1.4 ± 0.7, 1.9 ± 0.7, 3.6 ± 0.7, 12.6 ± 0.8

---

CC1CN=C(C=S)CO1 < CC1C=N/C(=C/S)CO1 < C/C=C/N=C(/C=S)CO < CC1CNC(=C=S)CO1 < C=CC/N=C(/C=S)CO < CC1C=N/C(=C/[S-])C[OH+]1
0.0, 1.8 ± 0.6, 12.0 ± 0.7, 12.8 ± 0.7, 20.2 ± 0.6, 54.0 ± 0.6

---

C=CC(=C)/C(Br)=C/NC < C=CC1=C(Br)C(NC)C1 < C=C/C(C)=C(/Br)C1CN1
0.0, 8.2 ± 0.6, 9.3 ± 0.6

---

C/C=C1\NC=CC1=O < C=Cc1[nH]ccc1O < C/C=C1\N=CC=C1O < C/C=C\N=C/C=C=O < C=CC1=[NH+]CC=C1[O-] < C/C=C1\NC=C=C1O
0.0, 2.4 ± 0.6, 7.7 ± 0.6, 25.7 ± 0.6, 29.1 ± 0.6, 54.5 ± 0.6

---

CB1OC1C1=CCOC1 < C[BH-](C#[O+])C1=CCOC1 < C=C(CC=O)C(=O)BC < CBC(=O)C1=CCOC1 < C=CC(C=O)C(=O)BC
0.0, 7.0 ± 0.6, 15.4 ± 0.6, 19.1 ± 0.6, 22.8 ± 0.6

---

CNC(C)(F)C(C)=O < C=C(F)C(C)(O)NC < CN1[C@@](C)(F)[C@@]1(C)O
0.0, 16.8 ± 0.6, 22.1 ± 0.6

---

CC(=N)/C(Br)=[PH+]\[O-] < C[C@@H]1N[C@@]1(Br)P=O < CC(Br)C1=NOP1 < C[C@H]1N2OP[C@@]12Br < CC1[N-]O[PH+]=C1Br
0.0, 0.3 ± 0.5, 31.3 ± 0.5, 54.5 ± 0.5, 75.2 ± 2.1